Easiest reactions found, calculated (gas phase, no zero-point energy; products apart; closed-shell steps only; from a machine-learned potential)

Reactions of C=C[C@H]1C=C[C@H]1N
1. C=C/C=C\C=C\N; activation energy 20.3 ± 0.5 kcal/mol, ΔE = -19.2 ± 0.5 kcal/mol
2. C=C/C=C/C=C\N; activation energy 33.8 ± 0.5 kcal/mol, ΔE = -20.1 ± 0.5 kcal/mol
3. C/C=C/C=C\C=N; activation energy 42.1 ± 0.5 kcal/mol, ΔE = -20.4 ± 0.5 kcal/mol


Reactions of NN=C=C/C(C#CCl)=C(\N)O
1. N=C(O)/C(C#CCl)=C\C=N/N; activation energy 28.4 ± 0.8 kcal/mol, ΔE = -15.5 ± 0.8 kcal/mol
2. NN=C=CC(=C=CCl)C(N)=O; activation energy 28.5 ± 0.9 kcal/mol, ΔE = -21.4 ± 0.8 kcal/mol
3. NN=C=C/C(C#CCl)=C(\[NH3+])[O-]; activation energy 42.1 ± 0.8 kcal/mol, ΔE = +22.0 ± 0.8 kcal/mol


Reactions of CC(C)(O)OCBr
1. Br.C=O.CC(C)=O; activation energy 21.1 ± 0.5 kcal/mol, ΔE = +26.6 ± 0.6 kcal/mol
2. CC(C)=O.OCBr; activation energy 46.9 ± 0.5 kcal/mol, ΔE = +10.4 ± 0.5 kcal/mol
3. Br.CC1(C)OCO1; activation energy 55.5 ± 0.6 kcal/mol, ΔE = +27.3 ± 0.5 kcal/mol
4. C=C(C)OCBr.O; activation energy 71.2 ± 0.5 kcal/mol, ΔE = +22.0 ± 0.5 kcal/mol
5. C.CC(=O)OCBr; activation energy 81.1 ± 0.5 kcal/mol, ΔE = -1.2 ± 0.5 kcal/mol


Reactions of CCC(=S)/C(CO)=N/N
1. C=C(N=N)C(=S)CC.O; activation energy 38.6 ± 0.6 kcal/mol, ΔE = +23.7 ± 0.6 kcal/mol
2. CCC(=S)C(CO)N=N; activation energy 60.5 ± 0.7 kcal/mol, ΔE = +14.2 ± 0.6 kcal/mol
3. C=O.CCC(S)=C=NN; activation energy 60.9 ± 0.6 kcal/mol, ΔE = +43.0 ± 0.6 kcal/mol
4. C/C=C(S)/C(CO)=N/N; activation energy 62.8 ± 0.6 kcal/mol, ΔE = +4.2 ± 0.6 kcal/mol
5. CC/C(S)=C(/CO)N=N; activation energy 68.7 ± 0.7 kcal/mol, ΔE = +10.4 ± 0.6 kcal/mol


Reactions of C[C@H](N)C[C@H](C)C#CN
1. C[C@H]1C[C@H](C)[C@@H]([C]N)N1; activation energy 58.0 ± 0.7 kcal/mol, ΔE = +3.9 ± 0.6 kcal/mol
2. C/C(=C/[C]N)CC(C)N; activation energy 67.9 ± 0.7 kcal/mol, ΔE = +10.6 ± 0.6 kcal/mol
3. C=CCC(C)C#CN.N; activation energy 73.1 ± 0.6 kcal/mol, ΔE = +17.5 ± 0.6 kcal/mol
4. C.CC(C#CN)CC=N; activation energy 86.6 ± 2.1 kcal/mol, ΔE = +15.9 ± 0.6 kcal/mol


Reactions of NC(C#CO)(C#CO)CCO
1. NC(C#CO)(C=C=O)CCO; activation energy 30.6 ± 0.8 kcal/mol, ΔE = -28.5 ± 0.8 kcal/mol
2. [NH3+]C(C#C[O-])(C#CO)CCO; activation energy 36.6 ± 0.8 kcal/mol, ΔE = +2.5 ± 0.8 kcal/mol
3. NC1(CCO)C(=C=O)/C1=C/O; activation energy 36.7 ± 0.8 kcal/mol, ΔE = -33.9 ± 0.8 kcal/mol
4. C#CO.N=C(C#CO)CCO; activation energy 72.0 ± 0.8 kcal/mol, ΔE = +16.8 ± 0.8 kcal/mol
5. C=CC(N)(C#CO)C#CO.O; activation energy 74.0 ± 0.8 kcal/mol, ΔE = +16.4 ± 0.8 kcal/mol
6. OC#C[C@]12CCO[C@@H](O)[C-]1[NH2+]2; activation energy 74.1 ± 0.9 kcal/mol, ΔE = +18.8 ± 0.8 kcal/mol